Calculated reaction path (gas phase, electronic energies; ±0.7 kcal/mol)

C[C@@H]1[C@@H](N)[C@H]1OCOCF → CCC(C=N)OCOCF

Start (Å)
C -1.92 2.14 -0.93
C -1.67 0.86 -0.18
C -0.65 0.80 0.94
N -0.82 -0.05 2.09
C -0.37 0.14 -0.38
O -0.43 -1.26 -0.42
C 0.77 -1.85 -0.05
O 1.75 -1.72 -1.07
C 2.91 -1.09 -0.71
F 2.73 0.28 -0.65
H -1.00 2.71 -1.02
H -2.65 2.76 -0.41
H -2.30 1.94 -1.93
H -2.52 0.20 -0.04
H -0.10 1.71 1.15
H -1.21 -0.94 1.80
H -1.49 0.36 2.73
H 0.37 0.58 -1.04
H 1.15 -1.42 0.88
H 0.55 -2.91 0.07
H 3.64 -1.29 -1.48
H 3.26 -1.40 0.28

Saddle point (Å), 54.9 kcal/mol above the start
C -2.44 0.94 -1.36
C -1.85 0.76 0.01
C -0.11 0.50 1.50
N -1.00 -0.22 2.15
C -0.38 0.37 0.05
O -0.28 -0.99 -0.44
C 0.98 -1.54 -0.34
O 1.90 -0.95 -1.26
C 3.01 -0.38 -0.70
F 2.72 0.86 -0.15
H -2.00 1.79 -1.89
H -3.52 1.12 -1.29
H -2.28 0.05 -1.97
H -2.07 1.56 0.71
H 0.59 1.19 1.96
H -1.86 -0.24 1.39
H -1.14 -0.01 3.13
H 0.28 0.99 -0.57
H 1.38 -1.44 0.67
H 0.87 -2.59 -0.61
H 3.74 -0.23 -1.49
H 3.42 -0.98 0.12

Product (Å), -13.4 kcal/mol from the start
C -2.14 0.93 -1.64
C -1.89 0.89 -0.14
C -0.26 0.51 1.68
N -0.11 -0.48 2.47
C -0.51 0.35 0.21
O -0.46 -0.98 -0.25
C 0.78 -1.60 -0.20
O 1.71 -0.97 -1.09
C 2.84 -0.48 -0.50
F 2.59 0.74 0.12
H -1.43 1.58 -2.13
H -3.14 1.29 -1.85
H -2.04 -0.07 -2.07
H -1.99 1.89 0.29
H -0.22 1.55 2.02
H -2.63 0.25 0.36
H 0.03 -0.15 3.42
H 0.24 0.95 -0.32
H 1.19 -1.60 0.81
H 0.61 -2.61 -0.56
H 3.57 -0.29 -1.29
H 3.23 -1.14 0.27

Bond lengths, start to saddle to product (Å; atoms in order): C2–C3 1.52, 2.31, 2.48; N4–H16 1.01, 1.15, 3.37; C2–H16 2.71, 1.71, 1.09